Calculated reactions, lowest barriers found (gas phase, no zero-point energy; products apart; closed-shell steps only)

reaction, barrier, reaction energy (kJ/mol)
O=C(O)[C@H]1[C@@H]2[C@@H](O)[C@@H]12>>O=C[C@@H]1C[C@@H]1C(=O)O,170 ± 1,-117 ± 1
O=C(O)[C@H]1[C@@H]2[C@@H](O)[C@@H]12>>O=C(O)/C=C/C=C\O,193 ± 1,-129 ± 1
O=C(O)[C@H]1[C@@H]2[C@@H](O)[C@@H]12>>O=C[C@@H]1C[C@H]1C(=O)O,242 ± 8,-126 ± 1
O=C(O)[C@H]1[C@@H]2[C@@H](O)[C@@H]12>>O=C=O.OC1[C@H]2C[C@H]12,327 ± 1,-12 ± 1
C[C@@H]1[C@@H]2NO[C@]12N>>CC(C=N)C(N)=O,73 ± 2,-367 ± 2
C[C@@H]1[C@@H]2NO[C@]12N>>C[C@H]1C(=[NH2+])[C@H]1N[O-],189 ± 2,99 ± 2
C[C@@H]1[C@@H]2NO[C@]12N>>CC1C[N-]OC1=[NH2+],220 ± 2,-17 ± 2
C[C@]1(C#N)CO[C@@]1(C)N>>C/C(N)=C(\C)C#N.C=O,159 ± 3,42 ± 3
C[C@]1(C#N)CO[C@@]1(C)N>>C=C(C)C#N.CC(N)=O,172 ± 3,-39 ± 3
C[C@]1(C#N)CO[C@@]1(C)N>>CC(=N)OCC(C)=C=N,179 ± 3,62 ± 3
C[C@]1(C#N)CO[C@@]1(C)N>>CC(=N)C(C)(C#N)CO,234 ± 3,-34 ± 3
NC(=O)[C@@H]1[C@H]2[C@@H](N)[C@@H]12>>N=C[C@@H]1C[C@H]1C(N)=O,153 ± 2,-112 ± 2
NC(=O)[C@@H]1[C@H]2[C@@H](N)[C@@H]12>>N/C=C/C=C/C(N)=O,160 ± 2,-145 ± 2
NC(=O)[C@@H]1[C@H]2[C@@H](N)[C@@H]12>>N=C(O)[C@@H]1[C@H]2[C@@H](N)[C@@H]12,184 ± 2,42 ± 2
NC(=O)[C@@H]1[C@H]2[C@@H](N)[C@@H]12>>N=C=O.N[C@H]1[C@H]2C[C@@H]12,371 ± 2,76 ± 2
CP(C)[C@H]1[C@@H]2[C@@H](P(C)C)[C@H]12>>CP(C)/C=C\C=C/P(C)C,273 ± 9,-118 ± 3
S[C@@H]1[C@H]2C[C@@H]12>>C=C/C=C/S,154 ± 2,-123 ± 2
S[C@@H]1[C@H]2C[C@@H]12>>S=CC1CC1,247 ± 1,-98 ± 1
CO[C@H]1[C@@H]2[C@@H](C(C)C)[C@H]12>>COC1C=C(C(C)C)C1,283 ± 2,-85 ± 2
CCC1=C2COC[O+]2[BH2-][SiH2]1>>CCC1=C(C=O)[O+](C)[BH2-][SiH2]1,404 ± 9,17 ± 3